Easiest calculated reactions found for CC(=N)[Si](C)(C)C, by partner (gas phase, electronic energies; reactants and products apart; closed-shell steps only)

vinyl alcohol: CC(N)(CC=O)[Si](C)(C)C, barrier 11.7 ± 0.7 kcal/mol, ΔE -24.4 ± 0.7 kcal/mol
phosphaethene: C=C(NPC)[Si](C)(C)C, barrier 22.0 ± 0.6 kcal/mol, ΔE -33.1 ± 0.6 kcal/mol
hydrogen cyanide: CC1([Si](C)(C)C)N=CN1, barrier 45.9 ± 2.1 kcal/mol, ΔE +0.3 ± 0.6 kcal/mol
hydrazine: CC(N)(NN)[Si](C)(C)C, barrier 45.9 ± 0.7 kcal/mol, ΔE -16.6 ± 0.6 kcal/mol
pyrrole: C.C[Si](C)(C)C(=N)n1cccc1, barrier 85.8 ± 0.8 kcal/mol, ΔE -6.2 ± 0.8 kcal/mol